Calculated reaction energies (electronic energies, gas phase; products apart, ions in contact; closed-shell steps only; from a machine-learned potential, ±0.6 kcal/mol)

From CC1(CF)CCNC1

| product | reaction energy (kcal/mol) |
|---|---|
| C=NCCC(C)CF | 13.3 |
| C=NCC(C)(C)CF | 10.5 |
| FCC1CCCNC1 | -2.0 |

From CSCC(S)N(C#N)CN

| product | reaction energy (kcal/mol) |
|---|---|
| C=N.CSCC(S)N=C=N | 25.1 |
| CSCC=S.N=C=NCN | 20.3 |
| CSCC(S)N=C=NCN | 6.3 |
| C=N.CSCC(S)NC#N | 20.8 |

From O=C1NCC(O)(O)N1

| product | reaction energy (kcal/mol) |
|---|---|
| O.O=C1CNC(=O)N1 | -4.2 |
| NC(=O)NCC(=O)O | -10.3 |
| N=C(O)NCC(=O)O | 7.1 |
| OC1=NC(O)(O)CN1 | 12.8 |
| O.O=C1N=C(O)CN1 | 11.4 |
| OC1=NCC(O)(O)N1 | 15.0 |

From C=CC(N/C=C/N(C)C)c1ccco1

| product | reaction energy (kcal/mol) |
|---|---|
| C[C@@H]1[C@H](c2ccco2)N=C[C@@H]1N(C)C | -22.7 |

From C=CC(Br)N/C=C/OC(C)=O

| product | reaction energy (kcal/mol) |
|---|---|
| C=C/C=[NH+]/C=C/OC(C)=O.[Br-] | 1.0 |
| CC(=O)OC(C=N)C/C=C/Br | -5.6 |
| C#CNC(Br)C=C.CC(=O)O | 30.5 |
| C=CC(Br)/N=C/COC(C)=O | -3.1 |
| C=C=O.C=CC(Br)NCC=O | 28.2 |

From C=CC(N/C=C/Cl)c1ccncc1

| product | reaction energy (kcal/mol) |
|---|---|
| N=CC(Cl)C/C=C\c1ccncc1 | -11.8 |
| C[C@@H]1[C@@H](c2ccncc2)N=C[C@@H]1Cl | -27.8 |

From CN(CCC=S)C1CO1

| product | reaction energy (kcal/mol) |
|---|---|
| CN(CC=O)CCC=S | -17.4 |
| CN(/C=C/O)CCC=S | -9.6 |
| CC(=O)N(C)CCC=S | -44.0 |

From NC1COC(=O)CO1

| product | reaction energy (kcal/mol) |
|---|---|
| O=C1COC(CO)N1 | -2.0 |
| N=CCOC(=O)CO | 7.3 |
| N/C=C/OC(=O)CO | 9.4 |
| O[C@@]12CO[C@@H](CO1)N2 | 12.8 |
| NC1COC(O)=CO1 | 21.5 |
| NC(C=O)OCC=O | 23.5 |
| C=O.N=CCO.[C-]#[O+] | 40.0 |
| NC(CO)OC=C=O | 37.9 |

From C=CC(C)N/C=C/CO

| product | reaction energy (kcal/mol) |
|---|---|
| C/C=C\CC(C=N)CO | -5.7 |
| C/C=C/CC(C=N)CO | -9.1 |
| C=CC=C.N=CCCO | 12.3 |
| C=CNC(C)C=C.C=O | 20.0 |
| CC1=CCC(CO)CN1 | -24.4 |

From C=C1C(=O)[C@@H](Cl)C[C@@H](Br)[C@H]1C

| product | reaction energy (kcal/mol) |
|---|---|
| C=C1C(=O)C=C[C@@H](Br)[C@H]1C.Cl | 10.6 |

From CN1NC(N)N(N)C1=O

| product | reaction energy (kcal/mol) |
|---|---|
| CN(NC=[NH2+])/C([O-])=N/N | 35.4 |
| CN(N)C(=O)N(N)C=N | 11.8 |
| CN(NC=N)/C(O)=N/N | 19.7 |
| CN(C=O)N/C(N)=N/N | 8.5 |

From CCC(C)(C=S)CC

| product | reaction energy (kcal/mol) |
|---|---|
| C=CC(C)(CC)CS | 1.8 |
| C=C(CC)CC.C=S | 28.4 |
| CC[C@@]1(C)CC[C@H]1S | 2.4 |